Calculated relative energies of isomers, kJ/mol (gas phase, no zero-point energy; best shapes found; ±2 kJ/mol)

CSB(C)CC#N < C[BH-]1C(C#N)[S+]1C < C=[S+][BH-](C)C=C=N < C=[BH-][S+](C)C=C=N
0, 118, 281, 354

N#CC(=O)C=O < [C-]#[N+]C(=O)C=O < N#C[C@]12O[C@H]1O2
0, 60, 325

CC1OC(=O)C(=O)C1=O < O=C1CCOC(=O)C1=O < C=CC(=O)C(=O)C(=O)O < C=CC1(O)OC(=O)C1=O < C=C=C(O)C(=O)C(=O)O < O=C=CCOC(O)=C=O
0, 6, 10, 60, 76, 221

CC1CC=NP(C)O1 < C/C=C/C=N\P(C)O < C=CC/C=N\P(C)O < CP/N=C\CC(C)=O < C/P=N\CCC(C)=O < C/P=N/CCC(C)=O < C=P/N=C\CC(C)O
0, 38, 67, 105, 106, 108, 165